[1,5] shift of a group, calculated (gas phase, no zero-point energy; closed-shell steps only)

barrier, reaction energy in kcal/mol
- COC1(C)CC=C=NC=N1 → CO/C(C)=N/C=N\C1=CC1: 33.0 ± 0.7, 8.1 ± 0.7
- CC1O/C1=N\C#CCO → C/C=C1\N=C=C(CO)O1: 44.4 ± 0.7, 7.5 ± 2.2
- CC1(C)C(N)=CN=C1O → CC1=C(N)C=NC1(C)O: 46.3 ± 0.6, 4.5 ± 0.6
- C=C(F)C1=C(N)C(O)(S)CP1 → NC1=C(O)CP/C1=C(\F)CS: 54.0 ± 2.2, 5.5 ± 0.8
- CC1(C)CC=CC=C1O → CC1=C(O)C=CC(C)C1: 63.3 ± 0.4, 1.4 ± 0.4
- Cc1cc(F)n(C)n1 → Cc1cc(F)nn1C: 66.2 ± 0.6, -3.0 ± 0.6
- C=NC(=C=CC)OC → C#C/C(=N\CC)OC: 67.1 ± 0.6, -8.4 ± 0.6
- FC1=NC(F)CN=C1 → FC1=CN(F)CC=N1: 70.0 ± 0.6, 51.9 ± 0.6
- C=CN=C=C(C)O → CC#C/N=C\CO: 72.9 ± 0.5, 5.4 ± 0.5
- C=C1C[C@H](O)[C@](C)(O)N=N1 → CC1=NN=C(CO)CC1O: 75.3 ± 2.1, -4.0 ± 0.7
- CSC(=C=C=O)C#N → COC#CC(=S)C#N: 83.5 ± 0.8, 26.6 ± 0.6
- C=CC1=C(C)C1COC → COCC/C=C1C=C\1C: 88.1 ± 0.4, 8.4 ± 0.4